Calculated relative energies of isomers, kcal/mol (electronic energies, gas phase; best shapes found; ±0.6 kcal/mol)

CNC(=S)C(CCl)PCl < CNC(=S)C(Cl)PCCl < CN/C(S)=C(\Cl)PCCl
0.0, 16.1, 32.9